Calculated reactions (electronic energies, gas phase; reactants and products apart; from a machine-learned potential, ±0.02 eV)

C(=[CH2:3])[OH:4].ClC[C:1](Cl)=[O:2]>>ClC[C:1](Cl)([OH:2])[CH2:3]C=[O:4]
broken O4-H5; formed C1-C3, O2-H5
activation energy 0.78 eV, energy change -0.82 eV

O=[C:1](CCl)[Cl:2].O[CH:4]=[CH2:3]>>O=[C:1](CCl)[CH2:3][CH:4](O)[Cl:2]
broken C1-Cl2; formed C1-C3, Cl2-C4
activation energy 1.19 eV, energy change -0.92 eV

C=C[OH:3].O=[C:1](CCl)[Cl:2]>>C=C[O:3][C:1](=O)CCl.[ClH:2]
broken C1-Cl2, O3-H4; formed C1-O3, Cl2-H4
activation energy 1.20 eV, energy change -0.23 eV

ClC([CH2:1]Cl)=[O:2].O[CH:4]=[CH2:3]>>O[CH:4]([O:2]/C(Cl)=[CH:1]/Cl)[CH3:3]
broken C1-H5; formed O2-C4, H5-C3
activation energy 1.47 eV, energy change -0.14 eV

C=C[OH:3].ClC[C:1](Cl)=[O:2]>>C=C[O:3][C:1](Cl)(CCl)[OH:2]
broken O3-H4; formed C1-O3, O2-H4
activation energy 1.77 eV, energy change -0.23 eV

O=[C:1](CCl)[Cl:2].O[CH:4]=[CH2:3]>>O=[C:1](CCl)[CH:4](O)[CH2:3][Cl:2]
broken C1-Cl2; formed C1-C4, Cl2-C3
activation energy 1.97 eV, energy change -0.72 eV